Computed barriers for different R in [R]CS with hydroxyborane (electronic energies, gas phase; reactants and products apart; lowest routes found; ±0.4 kcal/mol)

R = hydroxy: BO.OCS → OBSCO.[H][H]

barrier, reaction energy (kcal/mol)
- aminomethyl  21.2  -13.8
- chloro  22.9  -13.6
- H  23.7  -15.3
- mercapto  23.9  -13.7
- cyano  24.7  -15.6
- amino  24.8  -17.1
- 2-hydroxyethyl  24.9  -13.0
- formyl  24.9  -13.1
- cyanomethyl  25.1  -14.2
- isopropyl  26.1  -14.6
- hydroxy  26.4  -13.2
- fluoro  27.1  -13.7
- chloromethyl  27.2  -14.1
- carbamoyl  27.4  -13.3
- trifluoromethyl  28.2  -13.6